[1,4] shift of a group: 4 computed examples (electronic energies, gas phase; closed-shell steps only; ±2 kJ/mol)

barrier in kJ/mol
FC(F)(F)/C=C\P | F[PH2]=CC=C(F)F | 274
CPNC#CN | C/C(N)=[C-]\[NH+]=P | 291
[NH+]#CCOC(F)(F)F | N=C(F)C[O+]=C(F)F | 132
O=[N+]([O-])/C=C\P | O=N/C=C\[PH2]=O | 116